Calculated reaction path (gas phase, no zero-point energy; ±0.5 kcal/mol)

C/C=C1\NC1(O)Cl → C/C=C(\N)C(=O)Cl

13
reactant, positions in Å
C 0.62 1.61 1.25
C 0.62 0.93 -0.08
C -0.00 -0.21 -0.32
N -0.84 -1.19 0.29
C -0.41 -1.35 -1.10
O -1.39 -1.36 -2.05
Cl 0.79 -2.57 -1.47
H 0.26 2.63 1.17
H -0.01 1.08 1.96
H 1.63 1.66 1.66
H 1.15 1.39 -0.91
H -0.37 -1.81 0.94
H -2.19 -1.05 -1.62

13
transition state, 26.6 kcal/mol above the reactant
C 0.71 1.46 1.21
C 0.65 0.71 -0.07
C -0.24 -0.29 -0.29
N -1.21 -0.96 0.44
C -0.28 -1.21 -1.39
O -1.39 -1.56 -1.99
Cl 1.10 -1.93 -2.04
H 0.72 2.53 1.04
H -0.16 1.23 1.84
H 1.60 1.21 1.79
H 1.35 0.94 -0.86
H -0.93 -1.06 1.41
H -2.08 -1.30 -1.34

13
product, -45.7 kcal/mol relative to the reactant
C 0.74 1.27 1.17
C 0.74 0.39 -0.04
C -0.29 -0.39 -0.41
N -1.52 -0.48 0.24
C -0.25 -1.23 -1.63
O -1.12 -1.98 -1.94
Cl 1.20 -1.10 -2.64
H 0.81 2.32 0.87
H -0.16 1.16 1.78
H 1.61 1.06 1.80
H 1.61 0.39 -0.66
H -1.48 -0.35 1.24
H -2.04 -1.30 -0.02

Bond lengths, start to saddle to product (Å; atoms in order): N4–C5 1.46, 2.07, 2.38; O6–H13 0.96, 0.98, 2.23; N4–H13 2.35, 2.01, 1.01